[R]NCC(=O)O (loss of water): computed barriers against R (gas phase, no zero-point energy; products apart; closed-shell steps only; lowest routes found; machine-learned potential)

R = 4-methylphenyl: Cc1ccc(NCC(=O)O)cc1 → Cc1ccc(NC=C=O)cc1.O

| R | barrier (kJ/mol) | reaction energy (kJ/mol) |
|---|---|---|
| 4-methylphenyl | 328 ± 4 | 170 ± 4 |
| isopropyl | 330 ± 2 | 177 ± 2 |
| trifluoromethoxy | 331 ± 3 | 179 ± 3 |
| 4-chlorophenyl | 332 ± 4 | 179 ± 4 |
| dimethylamino | 332 ± 2 | 174 ± 2 |
| 4-aminophenyl | 332 ± 4 | 174 ± 4 |
| 4-pyridyl | 332 ± 3 | 201 ± 3 |
| 4-fluorophenyl | 332 ± 4 | 179 ± 4 |
| methyl | 332 ± 2 | 176 ± 2 |
| trifluoromethyl | 333 ± 3 | 180 ± 3 |
| cyclobutyl | 334 ± 3 | 173 ± 3 |
| methylthio | 335 ± 2 | 182 ± 2 |
| dimethylphosphino | 336 ± 2 | 179 ± 2 |
| acetyl | 336 ± 2 | 177 ± 2 |
| acetoxy | 336 ± 3 | 170 ± 3 |
| dihydroxyboryl | 339 ± 2 | 186 ± 2 |
| oxiranyl | 344 ± 2 | 188 ± 2 |
| cyanomethyl | 345 ± 2 | 180 ± 2 |
| methoxymethyl | 348 ± 2 | 171 ± 2 |
| 2-furyl | 351 ± 3 | 195 ± 3 |
| 2-hydroxyethyl | 352 ± 2 | 187 ± 2 |
| formyl | 359 ± 2 | 179 ± 2 |
| tert-butyl | 364 ± 3 | 172 ± 3 |